Lowest calculated barriers found (electronic energies, gas phase; products apart; closed-shell steps only; ±1.3 kJ/mol)

{"reactant": "CCCC(=O)C(C)C", "reactions_kj_mol": [{"product": "C=C.C=C(O)C(C)C", "reaction_energy": 155, "barrier": 262, "type": "loss of ethylene"}, {"product": "CC/C=C(\\O)C(C)C", "reaction_energy": 46, "barrier": 303, "type": "[1,3] hydrogen shift"}, {"product": "CCCC(O)=C(C)C", "reaction_energy": 47, "barrier": 303, "type": "[1,3] hydrogen shift"}, {"product": "CC(C)=C=O.CCC", "reaction_energy": 124, "barrier": 370}, {"product": "CCC.CCC=C=O", "reaction_energy": 125, "barrier": 376}]}


{"reactant": "CC1OCC(=O)O1", "reactions_kj_mol": [{"product": "CC=O.O=C1CO1", "reaction_energy": 199, "barrier": 243, "type": "loss of acetaldehyde"}, {"product": "C=COCC(=O)O", "reaction_energy": 60, "barrier": 251}, {"product": "CC(=O)OCC=O", "reaction_energy": 17, "barrier": 300}, {"product": "C=COC(=O)CO", "reaction_energy": 64, "barrier": 305}, {"product": "CC1OC=C(O)O1", "reaction_energy": 123, "barrier": 354, "type": "[1,3] hydrogen shift"}]}